Lowest calculated barriers found (gas phase, no zero-point energy; reactants and products apart; from a machine-learned potential)

Reactant: C1OC2(CN=N2)O1
Product: C=NN=C1OCO1
Barrier: 35.0 ± 0.5 kcal/mol
Reaction energy: -17.9 ± 0.5 kcal/mol

Reactant: C1OC2(CN=N2)O1
Product: C=O.O=C1CN=N1
Barrier: 40.3 ± 0.5 kcal/mol
Reaction energy: -2.0 ± 0.5 kcal/mol

* * *

Reactant: C=C(S)OCN.NCB(O)C=O
Product: NCOC1(S)CC[NH2+][B-]1(O)C=O
Barrier: 37.0 ± 0.9 kcal/mol
Reaction energy: -40.6 ± 0.8 kcal/mol

Reactant: C=C(S)OCN.NCB(O)C=O
Product: C=C(S)C=O.NCOB(O)CN
Barrier: 44.9 ± 0.9 kcal/mol
Reaction energy: -45.2 ± 0.8 kcal/mol

* * *

Reactant: C#CB(C)C(C)C
Product: C#CBC.C=CC
Barrier: 33.1 ± 0.5 kcal/mol
Reaction energy: +32.2 ± 0.5 kcal/mol

Reactant: C#CB(C)C(C)C
Product: C#CB(C)CCC
Barrier: 48.5 ± 0.5 kcal/mol
Reaction energy: -1.0 ± 0.5 kcal/mol

Reactant: C#CB(C)C(C)C
Product: C=C=BC.C=CC
Barrier: 65.4 ± 0.5 kcal/mol
Reaction energy: +48.5 ± 0.5 kcal/mol

Reactant: C#CB(C)C(C)C
Product: C=C1B(C)CC1C
Barrier: 67.4 ± 2.1 kcal/mol
Reaction energy: -0.7 ± 0.5 kcal/mol

Reactant: C#CB(C)C(C)C
Product: CB1C=C1C(C)C
Barrier: 84.3 ± 0.6 kcal/mol
Reaction energy: -4.1 ± 0.5 kcal/mol

* * *

Reactant: CN[C@](C)(SC)[C@]1(N=O)C[SiH2]1
Product: C/N=C(\C)SC.O/N=C1/C[SiH2]1
Barrier: 39.6 ± 0.8 kcal/mol
Reaction energy: +11.6 ± 0.8 kcal/mol

Reactant: CN[C@](C)(SC)[C@]1(N=O)C[SiH2]1
Product: C/N=C(/C)C1(N=O)C[SiH2]1.CS
Barrier: 48.1 ± 0.8 kcal/mol
Reaction energy: +17.8 ± 0.8 kcal/mol

Reactant: CN[C@](C)(SC)[C@]1(N=O)C[SiH2]1
Product: C=S.CN[C@@H](C)[C@]1(N=O)C[SiH2]1
Barrier: 96.3 ± 0.9 kcal/mol
Reaction energy: +28.7 ± 0.8 kcal/mol

* * *

Reactant: C/N=C/C(N)CO
Product: C=O.CN/C=C/N
Barrier: 38.2 ± 0.5 kcal/mol
Reaction energy: +27.7 ± 0.5 kcal/mol

* * *

Reactant: C=C=C(F)/C=C(/N)C=C
Product: C=C1CC=C(N)C=C1F
Barrier: 15.3 ± 0.7 kcal/mol
Reaction energy: -38.6 ± 0.6 kcal/mol

Reactant: C=C=C(F)/C=C(/N)C=C
Product: C=C1[C@H]2C(N)=CC[C@@]12F
Barrier: 41.4 ± 0.6 kcal/mol
Reaction energy: -8.9 ± 0.6 kcal/mol

Reactant: C=C=C(F)/C=C(/N)C=C
Product: C=CC(=N)/C=C(\F)C=C
Barrier: 71.1 ± 0.7 kcal/mol
Reaction energy: -19.1 ± 0.6 kcal/mol

* * *

Reactant: C=C/N=N/S.NC1=NCC1F
Product: C=CN(NS)N1CC(F)C1=N
Barrier: 36.7 ± 0.8 kcal/mol
Reaction energy: +11.1 ± 0.8 kcal/mol

Reactant: C=C/N=N/S.NC1=NCC1F
Product: C[C@H](/N=N/S)N1C[C@@H](F)C1=N
Barrier: 40.6 ± 0.8 kcal/mol
Reaction energy: -22.2 ± 0.8 kcal/mol

* * *

Reactant: C[C@H]1C[C@@H]2O[C@]12O
Product: C[C@H]1C[C@@]1(O)C=O
Barrier: 32.5 ± 0.3 kcal/mol
Reaction energy: -18.4 ± 0.3 kcal/mol

Reactant: C[C@H]1C[C@@H]2O[C@]12O
Product: CCCC1OC1=O
Barrier: 73.6 ± 0.4 kcal/mol
Reaction energy: -19.6 ± 0.3 kcal/mol